Addition, calculated (gas phase, no zero-point energy; relative to separate molecules; closed-shell steps only; from a machine-learned potential)

(barrier, reaction energy; kcal/mol)
- CB1CC=CC1.NCC#CCS → CB1CCC(C(=C=CS)CN)C1: 32.6 ± 0.8, -26.6 ± 0.8
- C#N.COCS(C)(=O)=O → COC=S(C)(=O)OC=N: 62.2 ± 0.6, 45.0 ± 0.6
- C=[N+]=[N-].COCC(F)(F)F → COC(CN=N)C(F)(F)F: 57.4 ± 0.7, -18.4 ± 0.7
- C=CC=C.COCCF → C/C=C\CC(F)COC: 59.0 ± 2.1, -24.9 ± 0.6
- COCc1ccc(C#N)cc1.N → COCc1ccc(C(=N)N)cc1: 55.3 ± 0.8, -9.9 ± 0.8
- COCC1CC1.O=CO → COC[C@@H]1C[C@@H]1C(O)O: 76.0 ± 0.4, -2.3 ± 0.4
- C=P.COCP(C)C → COCP(C)CPC: 72.8 ± 0.6, -28.8 ± 0.6
- CBC.CC#CCOC → COC/C=C(\C)B(C)C: 2.5 ± 0.6, -45.2 ± 0.6
- C=CN(C)C.COCS → COCSCCN(C)C: 56.4 ± 0.7, -17.8 ± 0.6
- COCNC(C)=O.O → COCNC(C)(O)O: 43.1 ± 0.6, 6.8 ± 0.6